Partners for FC1CO1: lowest computed barriers found (gas phase, electronic energies; relative to separate molecules; products apart, ions in contact; closed-shell steps only; ±0.6 kcal/mol)

| partner | products | barrier (kcal/mol) | reaction energy (kcal/mol) |
|---|---|---|---|
| pyridine | F.O=CC[n+]1[c-]cccc1 | 19 | 18 |
| nitrone | C=[N+](C)OCC=O.[F-] | 21 | 11 |
| hydroxylamine | ONCC(O)F | 40 | -40 |
| pyrrole | OC(F)Cc1ccc[nH]1 | 47 | -48 |
| vinyl alcohol | O=CCCC(O)F | 48 | -52 |
| 2-methoxybutadiene | CO/C(C)=C/C[C@H]1O[C@@H]1F | 54 | -26 |
| isoprene | CC(C)=CCC1(F)CO1 | 55 | -27 |